Computed reactions, easiest found (gas phase, no zero-point energy; reactants and products apart; closed-shell steps only; machine-learned potential)

Reactions of N[C@@H]1S[C@H]2N[C@@]12F

| product | barrier (kcal/mol) | reaction energy (kcal/mol) | kind |
|---|---|---|---|
| N/C=C(\F)NC=S | 26.3 ± 0.5 | -24.4 ± 0.5 |  |
| F.N=CC(=N)C=S | 29.5 ± 0.5 | -5.9 ± 0.5 | loss of hydrogen fluoride |
| N=C[C@]1(F)N[C@@H]1S | 29.6 ± 0.5 | -4.8 ± 0.5 |  |
| N=C(F)[C@H]1S[C@H]1N | 43.3 ± 2.1 | -28.3 ± 0.5 |  |
| N[C@H](S)[C@@]1(F)C=N1 | 50.0 ± 0.5 | 4.1 ± 0.5 |  |


Reactions of BC(C)=C=C=C.SC#CCOCl

| product | barrier (kcal/mol) | reaction energy (kcal/mol) | kind |
|---|---|---|---|
| BC(C)C(=C=C)C(=C=S)COCl | 14.9 ± 0.8 | -45.0 ± 0.8 | addition |


Reactions of CC[C@@H]1OC[C@]1(F)S

| product | barrier (kcal/mol) | reaction energy (kcal/mol) | kind |
|---|---|---|---|
| CCC1OCC1=S.F | 46.9 ± 0.6 | 10.2 ± 0.6 | loss of hydrogen fluoride |
| C/C=C/C(F)(S)CO | 64.4 ± 0.6 | -10.9 ± 0.6 |  |
| CCC1OC=C1S.F | 67.0 ± 0.6 | 17.7 ± 0.6 | loss of hydrogen fluoride |
| C=C(F)S.CCC=O | 68.9 ± 0.6 | 7.6 ± 0.6 | retro-[2+2] cycloaddition |
| CCC(OC)C(F)=S | 70.0 ± 0.6 | -5.3 ± 0.6 |  |
| C=O.CC/C=C(/F)S | 70.1 ± 0.6 | 13.4 ± 0.6 | retro-[2+2] cycloaddition |


Reactions of CC1=COCC1CN

| product | barrier (kcal/mol) | reaction energy (kcal/mol) | kind |
|---|---|---|---|
| C[C@@]1(C=O)C[C@@H]1CN | 57.1 ± 0.6 | 5.5 ± 0.6 | [1,3] shift of a group |
| C[C@@]1(C=O)C[C@H]1CN | 60.9 ± 2.1 | 5.4 ± 0.6 | [1,3] shift of a group |
| C/C(C=O)=C(/C)CN | 68.9 ± 0.6 | -0.8 ± 0.6 |  |
| C=C1COC=C1C.N | 70.1 ± 0.6 | 8.9 ± 0.6 | loss of ammonia |


Reactions of [BH3-]O/C(C)=[O+]\CC(F)(F)F

| product | barrier (kcal/mol) | reaction energy (kcal/mol) | kind |
|---|---|---|---|
| BOC(C)OCC(F)(F)F | 14.4 ± 0.7 | -23.5 ± 0.7 | [1,3] hydrogen shift |
| BOC(C)=O.CC(F)(F)F | 56.2 ± 0.7 | -34.9 ± 0.7 |  |
| CC1=[O+]C(C(F)(F)F)[BH2-]O1.[H][H] | 70.5 ± 0.7 | -3.2 ± 0.7 | loss of hydrogen |
| [BH3-][OH+]C(=C)OCC(F)(F)F | 77.7 ± 0.7 | 34.0 ± 0.7 | [1,3] hydrogen shift |
| F.[BH3-]O/C(C)=[O+]\C=C(F)F | 79.7 ± 0.7 | 34.9 ± 0.7 | loss of hydrogen fluoride |
| [BH3-][O+]1C(F)(F)COC1(C)F | 82.8 ± 0.7 | 13.5 ± 0.7 |  |
| [BH3-]O/C(C)=[O+]\C(F)(F)CF | 84.2 ± 0.7 | 9.4 ± 0.7 |  |


Reactions of O=C(O)CC(=O)Oc1cccs1

| product | barrier (kcal/mol) | reaction energy (kcal/mol) | kind |
|---|---|---|---|
| C=C(O)Oc1cccs1.O=C=O | 33.7 ± 0.8 | 17.4 ± 0.8 | loss of carbon dioxide |
| O=C1C=C(O)O[C@@H]2C=CS[C@H]2O1 | 65.1 ± 0.8 | 29.9 ± 0.9 |  |
| O=C(O)/C=C(\O)Oc1cccs1 | 66.0 ± 0.9 | 8.7 ± 0.8 | [1,3] hydrogen shift |
| O=C=CC(=O)O.Oc1cccs1 | 66.1 ± 0.9 | 27.8 ± 0.8 |  |
| O=C(C=C(O)O)Oc1cccs1 | 66.5 ± 0.8 | 6.8 ± 0.8 | [1,3] hydrogen shift |
| CC(=O)Oc1cccs1.O=C=O | 73.5 ± 0.9 | -10.2 ± 0.8 | loss of carbon dioxide |


Reactions of CC(=O)OOC(=O)CC(=O)O

| product | barrier (kcal/mol) | reaction energy (kcal/mol) | kind |
|---|---|---|---|
| C=C(O)OOC(C)=O.O=C=O | 34.4 ± 0.4 | 17.6 ± 0.4 | loss of carbon dioxide |
| C=C1OOC(O)(CC(=O)O)O1 | 64.6 ± 0.4 | 28.4 ± 0.5 |  |
| CC(=O)OOC(=O)C=C(O)O | 66.5 ± 0.4 | 7.1 ± 0.5 | [1,3] hydrogen shift |
| CC(=O)OOC(C)=O.O=C=O | 73.7 ± 0.4 | -9.8 ± 0.4 | loss of carbon dioxide |


Reactions of C=C(C=O)N=N.C=C(O)BOC

| product | barrier (kcal/mol) | reaction energy (kcal/mol) | kind |
|---|---|---|---|
| COBC1(O)CNN=C(C=O)C1 | 16.1 ± 0.9 | -44.1 ± 0.8 | [4+2] cycloaddition |
| CO/[BH-]=C(\O)CCC(C=O)=[N+]=N | 16.4 ± 0.8 | 13.2 ± 2.2 | addition |
| C=C(O)B(OC)O/C=C(\C)N=N | 20.5 ± 0.9 | -56.7 ± 0.8 | addition |